Computed reactions, easiest found (gas phase, electronic energies; products apart; ±0.6 kcal/mol)

product, barrier, reaction energy (kcal/mol)

From CC1=C[C@H](Cl)N[C@@]1(O)S
CC1=CC(Cl)NC1=O.S	23.4	-7.4
CC1=CC=NC1(O)S.Cl	25.3	13.0
CC1=C[C@H](Cl)[NH2+][C@@]1(O)[S-]	27.4	14.4
CC1=CC(Cl)NC1=S.O	33.5	-5.8
Cc1cc(Cl)[nH]c1O.S	34.9	8.1

---

From C=C(CN)OC(C)(O)CO
C=C(O)CN.CC(=O)CO	20.4	4.8
CC(=O)CN.CC(=O)CO	28.7	-5.0
C/C(O)=C\O.CC(=O)CN	40.0	9.5
C[C@]1(O)COC[C@@H](CN)O1	78.8	-10.7

---

From CC1(P)CC=C=CO1
C#CC=O.C=C(C)P	32.2	4.2
C#CC=C.CC(=O)P	35.4	-3.5
C[C@]12C[C@H](C=CO1)P2	48.2	-45.0